Calculated reactions, lowest barriers found (gas phase, no zero-point energy; relative to separate molecules; products apart, ions in contact; closed-shell steps only)

reactant: [BH3-]O/C(CBr)=[O+]\C
product: BOC(CBr)OC
barrier: 54 ± 2 kJ/mol
reaction energy: -105 ± 2 kJ/mol

reactant: [BH3-]O/C(CBr)=[O+]\C
product: BOC(=O)CBr.C
barrier: 222 ± 2 kJ/mol
reaction energy: -137 ± 2 kJ/mol

reactant: [BH3-]O/C(CBr)=[O+]\C
product: [BH3-][O+]1CC1(Br)OC
barrier: 331 ± 2 kJ/mol
reaction energy: 175 ± 2 kJ/mol

reactant: CCCC/C=C/CS
product: CCCCCC1CS1
barrier: 234 ± 2 kJ/mol
reaction energy: -14 ± 2 kJ/mol

reactant: CCCC/C=C/CS
product: C=CC.C=CCCS
barrier: 255 ± 2 kJ/mol
reaction energy: 102 ± 2 kJ/mol

reactant: CCCC/C=C/CS
product: SCCC1CCCC1
barrier: 407 ± 2 kJ/mol
reaction energy: -60 ± 2 kJ/mol

reactant: CCCC/C=C/CS
product: C[C@H]1CC[C@@H]1CCS
barrier: 427 ± 2 kJ/mol
reaction energy: 11 ± 2 kJ/mol

reactant: COC1(C(C)O)CCC1
product: C=C.C=C(OC)C(C)O
barrier: 303 ± 8 kJ/mol
reaction energy: 86 ± 2 kJ/mol

reactant: COC1(C(C)O)CCC1
product: C=CC1(OC)CCC1.O
barrier: 307 ± 2 kJ/mol
reaction energy: 68 ± 2 kJ/mol

reactant: COC1(C(C)O)CCC1
product: CC(O)=C1CCC1.CO
barrier: 320 ± 2 kJ/mol
reaction energy: 72 ± 2 kJ/mol

reactant: COC1(C(C)O)CCC1
product: C.COC1(C=O)CCC1
barrier: 379 ± 2 kJ/mol
reaction energy: 55 ± 2 kJ/mol

reactant: CC[N+](=N\O)/C(N=O)=N\S[O-].FC1=C(S)C1
product: CC[N+](=N\O)/C(N=O)=[NH+]\S[O-].FC1=C([S-])C1
barrier: 92 ± 10 kJ/mol
reaction energy: 63 ± 10 kJ/mol

reactant: CN1[C@@](C)(P)[C@@]1(O)CS
product: C[C-](P)/[N+](C)=C(/O)CS
barrier: 155 ± 3 kJ/mol
reaction energy: 102 ± 3 kJ/mol

reactant: CN1[C@@](C)(P)[C@@]1(O)CS
product: CNC(O)(CS)C(C)=P
barrier: 168 ± 3 kJ/mol
reaction energy: -47 ± 3 kJ/mol

reactant: CN1[C@@](C)(P)[C@@]1(O)CS
product: C[C-](P)/[N+](C)=C(\O)CS
barrier: 202 ± 3 kJ/mol
reaction energy: 129 ± 3 kJ/mol

reactant: CN1[C@@](C)(P)[C@@]1(O)CS
product: C=N[C@](O)(CS)[C@H](C)P
barrier: 243 ± 3 kJ/mol
reaction energy: -66 ± 3 kJ/mol

reactant: CN1[C@@](C)(P)[C@@]1(O)CS
product: CNC(C)(P)/C(O)=C/S
barrier: 244 ± 3 kJ/mol
reaction energy: -31 ± 3 kJ/mol

reactant: C[C@H](S)C[C@@](F)([SiH3])N(C)C
product: CC(S)CC(=[SiH2])N(C)C.F
barrier: 170 ± 3 kJ/mol
reaction energy: 112 ± 3 kJ/mol

reactant: C[C@H](S)C[C@@](F)([SiH3])N(C)C
product: C/C=C\C(F)([SiH3])N(C)C.S
barrier: 305 ± 3 kJ/mol
reaction energy: 88 ± 3 kJ/mol

reactant: C[C@H](S)C[C@@](F)([SiH3])N(C)C
product: C=CCC(F)([SiH3])N(C)C.S
barrier: 328 ± 3 kJ/mol
reaction energy: 95 ± 3 kJ/mol

reactant: C[C@H](S)C[C@@](F)([SiH3])N(C)C
product: CC=S.CN(C)C(C)(F)[SiH3]
barrier: 393 ± 3 kJ/mol
reaction energy: 92 ± 3 kJ/mol

reactant: C[C@H](S)C[C@@](F)([SiH3])N(C)C
product: C.CN(C)C(F)([SiH3])CC=S
barrier: 396 ± 9 kJ/mol
reaction energy: 97 ± 3 kJ/mol

reactant: C=C(Br)OCSC
product: CSCCC(=O)Br
barrier: 203 ± 2 kJ/mol
reaction energy: -126 ± 2 kJ/mol

reactant: C=C(Br)OCSC
product: Br.C#COCSC
barrier: 252 ± 2 kJ/mol
reaction energy: 169 ± 2 kJ/mol

reactant: C=C(Br)OCSC
product: C=C(Br)OC.C=S
barrier: 299 ± 2 kJ/mol
reaction energy: 109 ± 2 kJ/mol

reactant: C=C(Br)OCSC
product: C=COC(Br)SC
barrier: 303 ± 9 kJ/mol
reaction energy: -5 ± 2 kJ/mol

reactant: C=C(Br)OCSC
product: C=C(Br)OSCC
barrier: 355 ± 2 kJ/mol
reaction energy: 28 ± 2 kJ/mol

reactant: C=C(Br)OCSC
product: C#CBr.CSCO
barrier: 355 ± 2 kJ/mol
reaction energy: 154 ± 2 kJ/mol

reactant: O=NC([SiH3])N=O
product: O=NO/N=C/[SiH3]
barrier: 74 ± 9 kJ/mol
reaction energy: -46 ± 2 kJ/mol

reactant: O=NC([SiH3])N=O
product: O=N/C=N/O[SiH3]
barrier: 93 ± 2 kJ/mol
reaction energy: -149 ± 2 kJ/mol

reactant: O=NC([SiH3])N=O
product: N=O.O=NC=[SiH2]
barrier: 186 ± 2 kJ/mol
reaction energy: 202 ± 9 kJ/mol

reactant: O=NC([SiH3])N=O
product: O=N/C([SiH3])=N/O
barrier: 200 ± 2 kJ/mol
reaction energy: -78 ± 2 kJ/mol

reactant: C1=CC(C2CCC2)CC1
product: C1=CCC1.C1=CCCC1
barrier: 264 ± 2 kJ/mol
reaction energy: 123 ± 2 kJ/mol

reactant: C1=CC(C2CCC2)CC1
product: C1C[C@H]2[C@@H]3C[C@@H](C3)[C@H]2C1
barrier: 404 ± 2 kJ/mol
reaction energy: -42 ± 2 kJ/mol

reactant: CC(C)/C(=C/N)OPCCN
product: CC(C)C(=O)C=N.NCCP
barrier: 228 ± 9 kJ/mol
reaction energy: 93 ± 3 kJ/mol

reactant: CC(C)/C(=C/N)OPCCN
product: C=CPO/C(=C\N)C(C)C.N
barrier: 261 ± 3 kJ/mol
reaction energy: 76 ± 3 kJ/mol

reactant: CC(C)/C(=C/N)OPCCN
product: CC(C)[C@H]1OPCCN[C@H]1N
barrier: 286 ± 3 kJ/mol
reaction energy: -36 ± 3 kJ/mol

reactant: CC(C)/C(=C/N)OPCCN
product: C=PO/C(=C\N)C(C)C.CN
barrier: 325 ± 3 kJ/mol
reaction energy: 92 ± 3 kJ/mol

reactant: CC(C)/C(=C/N)OPCCN
product: CC(C)=C=CN.NCCPO
barrier: 336 ± 3 kJ/mol
reaction energy: 133 ± 3 kJ/mol

reactant: CC(C)/C(=C/N)OPCCN
product: C[C@H]1C[C@]1(CN)OPCCN
barrier: 385 ± 9 kJ/mol
reaction energy: 67 ± 3 kJ/mol

reactant: C#CC1C=CCC1
product: C=C1[C@@H]2C=CC[C@H]12
barrier: 230 ± 1 kJ/mol
reaction energy: 15 ± 1 kJ/mol

reactant: CC1=CC(O)C(C)=N1
product: CC1=NC(C)C(O)=C1
barrier: 110 ± 2 kJ/mol
reaction energy: -27 ± 2 kJ/mol

reactant: CC1=CC(O)C(C)=N1
product: CC1=NC(C)=C(O)C1
barrier: 134 ± 2 kJ/mol
reaction energy: -20 ± 2 kJ/mol

reactant: CC1=CC(O)C(C)=N1
product: CC1=NC(C)(O)C=C1
barrier: 159 ± 2 kJ/mol
reaction energy: -21 ± 2 kJ/mol

reactant: CC1=CC(O)C(C)=N1
product: CC1=N[C@H](C)[C@H]2O[C@@H]12
barrier: 327 ± 9 kJ/mol
reaction energy: 59 ± 2 kJ/mol